Computed reactions, easiest found (gas phase, electronic energies; reactants and products apart)

From CCC1(O)CCNS1
1. CCC(=O)CCNS; barrier 179 ± 2 kJ/mol, energy change 26 ± 2 kJ/mol
2. C/C=C1\CCNS1.O; barrier 284 ± 2 kJ/mol, energy change 59 ± 2 kJ/mol  (loss of water)
3. CCC1=CCNS1.O; barrier 293 ± 2 kJ/mol, energy change 59 ± 2 kJ/mol  (loss of water)
4. CC[C@H]1SNC[C@H]1O; barrier 419 ± 3 kJ/mol, energy change 16 ± 2 kJ/mol
5. C=NSC(C)(O)CC; barrier 436 ± 2 kJ/mol, energy change 46 ± 2 kJ/mol

* * *

From C=C(N)C(Cl)Cl.CC/C=N/NN
1. CC[C@H](/N=N/N)[C@](C)(N)C(Cl)Cl; barrier 102 ± 4 kJ/mol, energy change -140 ± 4 kJ/mol  (addition)
2. CC[C@H](/N=N/N)[C@@](C)(N)C(Cl)Cl; barrier 107 ± 4 kJ/mol, energy change -140 ± 4 kJ/mol  (addition)
3. CCCN(CC(N)=C(Cl)Cl)NN; barrier 177 ± 4 kJ/mol, energy change -31 ± 4 kJ/mol  (addition)
4. CC(N)(CC/C=N/NN)C(Cl)Cl; barrier 350 ± 9 kJ/mol, energy change -95 ± 4 kJ/mol  (addition)
5. NN/N=C/CCCC(N)C(Cl)Cl; barrier 379 ± 4 kJ/mol, energy change -86 ± 4 kJ/mol  (addition)

* * *

From FC1CC1=S.O=NSC1=NC1
1. O=NSC1=CN1S[C@H]1C[C@H]1F; barrier 116 ± 3 kJ/mol, energy change 30 ± 3 kJ/mol  (addition)
2. O=NS[C@H]1CN1SC1=C[C@H]1F; barrier 145 ± 3 kJ/mol, energy change -57 ± 3 kJ/mol  (addition)